Isomers, calculated energies in kcal/mol (electronic energies, gas phase; best shapes found; machine-learned potential, ±0.8 kcal/mol)

| isomer | energy |
|---|---|
| CC1=CC(C)(Br)CO1 | 0.0 |
| CC1=CC(C)(Br)OC1 | 0.3 |
| CC1=COC(C)(Br)C1 | 0.8 |
| CC/C(Br)=C\C(C)=O | 2.0 |

| isomer | energy |
|---|---|
| C/C(=C/CO)N=O | 0.0 |
| C=CC(C)ON=O | 7.6 |
| C/C=C/CON=O | 8.2 |
| C[C@H]1OC[C@H]1N=O | 13.1 |
| C[C@H](N=O)[C@@H]1CO1 | 15.1 |

| isomer | energy |
|---|---|
| C=CC(CC(=O)OC)OS(C)(=O)=O | 0.0 |
| COC(=O)C/C=C/COS(C)(=O)=O | 2.5 |
| CO[C@H]1C=C[C@@H](COS(C)(=O)=O)O1 | 19.8 |
| CO/C(O)=C/C=C/COS(C)(=O)=O | 25.7 |
| C=S1(=O)OCCC(CC(=O)OC)O1 | 37.3 |
| C=S(=O)(O)OC/C=C/CC(=O)OC | 51.4 |

| isomer | energy |
|---|---|
| CC/C(C=O)=C(\F)C(C)CC | 0.0 |
| C=C(CC=O)[C@H](F)[C@@H](C)CC | 4.1 |
| CCC(C)/C(F)=C1/CCOC1 | 4.3 |

| isomer | energy |
|---|---|
| COC(=O)C/C=C/CN[N+](=O)[O-] | 0.0 |
| COC(=O)C/C=C/C/N=[N+](\[O-])O | 8.4 |
| C=CC(CC(=O)OC)O[N+](=N)[O-] | 13.8 |
| COC(=O)C/C=C/CO[N+](=N)[O-] | 14.3 |

| isomer | energy |
|---|---|
| C=C(CC)CSC(=O)CC | 0.0 |
| C=C(CC)COC(=S)CC | 13.3 |
| CCC(=S)OC1(CC)CC1 | 19.9 |